[R]CC(N)(O)CC (loss of water): computed barriers for 7 substituents R (gas phase, no zero-point energy; products apart; closed-shell steps only; lowest routes found; machine-learned potential)

R = chloro: CCC(N)(O)CCl → CCC(=N)CCl.O

barrier, reaction energy (kcal/mol)
4-fluorophenyl: 51.7 ± 0.9, 12.2 ± 0.9
H: 52.0 ± 0.4, 11.3 ± 0.4
difluoromethyl: 52.4 ± 0.6, 12.5 ± 0.6
bromo: 53.3 ± 0.5, 14.3 ± 0.5
tert-butyl: 53.4 ± 0.7, 8.1 ± 0.7
chloro: 54.4 ± 0.5, 14.8 ± 0.5
ethynyl: 55.9 ± 0.6, 14.4 ± 0.6